Easiest reactions found, calculated (gas phase, electronic energies; reactants and products apart)

Start: N.N#C/C=C\Cc1ccccc1
→ N#CCC(N)Cc1ccccc1: barrier 1.83 ± 0.04 eV, reaction energy -0.72 ± 0.04 eV
→ N=C(N)/C=C\Cc1ccccc1: barrier 2.46 ± 0.04 eV, reaction energy -0.32 ± 0.04 eV
→ N#CC(N)CCc1ccccc1: barrier 2.55 ± 0.04 eV, reaction energy -0.59 ± 0.04 eV
→ N#C/C=C\CC1(N)C=CC=CC1: barrier 3.18 ± 0.04 eV, reaction energy 0.77 ± 0.04 eV

Start: N.N#C/C=C/CN
→ N#CCC(N)CN: barrier 1.75 ± 0.02 eV, reaction energy -0.71 ± 0.02 eV

Start: C=CC#N.N
→ N#CCCN: barrier 1.83 ± 0.02 eV, reaction energy -0.70 ± 0.02 eV
→ N=C=CCN: barrier 1.99 ± 0.02 eV, reaction energy 0.50 ± 0.02 eV
→ C=CC(=N)N: barrier 2.46 ± 0.02 eV, reaction energy -0.45 ± 0.02 eV
→ C=C=C=N.N: barrier 2.47 ± 0.02 eV, reaction energy 1.72 ± 0.02 eV
→ CC(N)C#N: barrier 2.51 ± 0.02 eV, reaction energy -0.71 ± 0.02 eV

Start: CS(=O)(=O)/C=C/C#N.N
→ CS(=O)(O)=CC(N)C#N: barrier 1.30 ± 0.03 eV, reaction energy 1.12 ± 0.03 eV
→ CS(=O)(=O)C(N)CC#N: barrier 1.81 ± 0.03 eV, reaction energy -0.95 ± 0.03 eV
→ CN.N#C/C=C/S(=O)O: barrier 3.14 ± 0.03 eV, reaction energy 0.65 ± 0.03 eV

Start: N.N#C/C=C\C1CC1
→ N#CCC(N)C1CC1: barrier 1.96 ± 0.02 eV, reaction energy -0.58 ± 0.02 eV
→ N=C=CC(N)C1CC1: barrier 2.10 ± 0.03 eV, reaction energy 0.62 ± 0.02 eV
→ N#CC(N)CC1CC1: barrier 2.82 ± 0.02 eV, reaction energy -0.49 ± 0.02 eV

Start: N.N#C/C=C\Br
→ Br.N#C/C=C\N: barrier 1.17 ± 0.02 eV, reaction energy -0.38 ± 0.02 eV
→ N=C(N)/C=C\Br: barrier 2.33 ± 0.02 eV, reaction energy -0.42 ± 0.02 eV